Computed reactant, transition state and product (gas phase, no zero-point energy; ±0.7 kcal/mol)

O=[N+]([O-])c1cccnc1 → [O-][N+]1=C2C=CC=NC2O1 (ring closure (ring of 4))

Start (Å)
C -0.63 -0.80 0.48
C 0.57 -1.44 0.74
C 1.75 -0.85 0.31
N 1.81 0.31 -0.35
C 0.66 0.93 -0.60
C -0.56 0.40 -0.20
N -1.80 1.13 -0.50
O -2.85 0.62 -0.13
O -1.70 2.19 -1.10
H -1.58 -1.20 0.79
H 0.60 -2.38 1.27
H 2.71 -1.32 0.50
H 0.69 1.87 -1.13

Saddle point (Å), 62 kcal/mol above the start
C -0.63 -0.82 0.88
C 0.62 -1.38 0.80
C 1.57 -0.81 -0.11
N 1.49 0.35 -0.73
C 0.39 1.10 -0.37
C -0.74 0.42 0.22
N -1.68 0.94 -0.59
O -2.89 0.95 -0.62
O -0.90 1.60 -1.49
H -1.47 -1.31 1.33
H 0.85 -2.32 1.26
H 2.45 -1.40 -0.36
H 0.61 2.14 -0.13

Product (Å), 53 kcal/mol from the start
C -0.63 -0.79 0.99
C 0.60 -1.31 0.82
C 1.49 -0.78 -0.23
N 1.35 0.31 -0.90
C 0.30 1.15 -0.41
C -0.81 0.42 0.24
N -1.68 0.86 -0.65
O -2.84 0.81 -0.95
O -0.67 1.66 -1.39
H -1.40 -1.24 1.60
H 0.91 -2.21 1.34
H 2.33 -1.41 -0.51
H 0.73 2.00 0.12

Bond lengths, start to saddle to product (Å; atoms in order): C5-O9 2.71, 1.78, 1.47